Calculated reaction energies (electronic energies, gas phase; products apart; machine-learned potential, ±0.6 kcal/mol)

{
  "reactant": "CS/C=N/OC(C)=O",
  "reactions_kcal_mol": [
    {
      "product": "CC(=O)O.CSC#N",
      "reaction_energy": -30.0,
      "type": "loss of acetic acid"
    }
  ]
}